Calculated reaction energies (electronic energies, gas phase; products apart; ±0.03 eV)

CCSS[C@H](F)[C@H]([SiH3])C(C)=N

| product | reaction energy (eV) |
|---|---|
| CCSSC(F)/C=C(/C)N[SiH3] | -0.54 |
| CCSS/C=C(\[SiH3])C(C)=N.F | 0.51 |
| CCSSC(F)/C([SiH3])=C(\C)N | -0.05 |
| C=C(N)[C@@H]([SiH3])[C@@H](F)SSCC | 0.19 |
| C=C.CC(=N)[C@@H]([SiH3])[C@@H](F)SS | 1.17 |
| CC(=N)[C@@H]([SiH3])[C@@H](F)S.CC=S | 1.21 |
| CC=N.CCSSC(F)C=[SiH2] | 1.99 |